Easiest reactions found, calculated (gas phase, electronic energies; relative to the pair in contact; products in contact; ±2 kJ/mol)

{
  "reactant": "CP(C)CN=C=N.[Cl-]",
  "reactions_kj_mol": [
    {
      "product": "CP(C)CNC#N.[Cl-]",
      "reaction_energy": -47,
      "barrier": 81,
      "type": "hydrogen shift, carried by another molecule"
    },
    {
      "product": "CP(C)CCl.N#C[NH-]",
      "reaction_energy": 80,
      "barrier": 154,
      "type": "substitution at carbon"
    },
    {
      "product": "C=N[C-]=N.CP(C)Cl",
      "reaction_energy": 242,
      "barrier": 328,
      "type": "substitution at phosphorus"
    }
  ]
}